Retro-[4+2] cycloaddition, calculated barrier and reaction energy (gas phase, no zero-point energy; products apart; closed-shell steps only)

barrier, reaction energy in kcal/mol
CC1(N)C=CPCC1 | C/C(N)=C\C=P.C=C | 55.2 ± 0.6 | 37.5 ± 0.6
COC1=CSCC(=C=O)O1 | C=C=C=O.COC(=O)C=S | 36.3 ± 2.1 | 18.2 ± 0.8
CC12CCC1=C=NCO2 | C=O.CC1=C(C#N)CC1 | 10.2 ± 0.7 | -28.5 ± 0.7
CSC1=CCC=CN1CF | C#C.C=C/C(=N/CF)SC | 82.9 ± 0.7 | 58.0 ± 0.7
CC(C)[C@H]1SC=CC[C@@]1(C)O | C/C(O)=C/C(C)C.C=CC=S | 62.7 ± 0.8 | 39.2 ± 0.8
CO[C@H]1C[C@@H](O)C(C)=C=N1 | C=CO.CC#C/N=C\OC | 42.0 ± 0.7 | 18.1 ± 0.7
NN1CCC(=O)N=C1O | C=C.N/N=C(\O)N=C=O | 55.9 ± 0.6 | 31.4 ± 0.6
C=C1N=C=C(C#N)CO1 | C=C(C#N)C#N.C=C=O | 18.4 ± 0.6 | -27.6 ± 0.6
ClC1=C2OCCC12 | C=C.O=C1C=C1Cl | 24.9 ± 0.5 | -8.0 ± 0.5
CC(C)C1=C=COCC1=O | C#CC(=C=O)C(C)C.C=O | 43.5 ± 0.4 | 10.6 ± 0.4